Computed reactant, transition state and product (gas phase, no zero-point energy; from a machine-learned potential, ±0.5 kcal/mol)

C=C/C=C\C=C\N → NC1C=CC=CC1 (ring closure (ring of 6))

Start (Å)
C 0.6 1.5 -1.3
C -0.7 1.5 -1.0
C -1.6 0.3 -0.9
C -1.3 -0.9 -0.4
C -0.1 -1.3 0.4
C 0.5 -0.6 1.3
N 1.6 -1.0 2.1
H 1.1 2.5 -1.4
H 1.1 0.6 -1.5
H -1.2 2.4 -0.9
H -2.6 0.4 -1.3
H -2.0 -1.7 -0.5
H 0.3 -2.3 0.2
H 0.1 0.4 1.5
H 2.1 -1.7 1.8
H 2.1 -0.2 2.5

Saddle point (Å), 42.5 kcal/mol above the start
C 0.6 1.2 -0.9
C -0.8 1.4 -0.9
C -1.7 0.3 -0.8
C -1.3 -1.0 -0.5
C -0.2 -1.3 0.3
C 0.5 -0.3 1.1
N 1.7 -0.6 1.7
H 1.2 2.1 -0.8
H 1.0 0.3 -1.3
H -1.2 2.4 -1.0
H -2.8 0.5 -0.9
H -1.8 -1.9 -0.9
H 0.1 -2.3 0.5
H -0.0 0.6 1.4
H 2.2 -1.3 1.3
H 2.2 0.1 2.1

Product (Å), -20.0 kcal/mol from the start
C 0.6 0.9 -0.3
C -0.8 1.2 -0.8
C -1.7 0.3 -0.9
C -1.4 -1.1 -0.3
C -0.3 -1.3 0.4
C 0.5 -0.1 0.8
N 1.9 -0.6 1.2
H 1.1 1.9 0.0
H 1.2 0.5 -1.1
H -1.0 2.2 -1.3
H -2.7 0.4 -1.3
H -2.1 -1.9 -0.6
H -0.1 -2.2 0.8
H 0.1 0.4 1.7
H 2.3 -1.0 0.4
H 2.4 0.2 1.5

Bond lengths, start to saddle to product (Å; atoms in order): C1–C6 3.38, 2.44, 1.53


C[S+](O)CCl.O → C[SH+]O.OCCl

Start (Å)
C 1.1 -0.3 -1.4
Cl -0.2 -0.9 -2.5
S 0.5 -0.4 0.3
C 1.8 0.4 1.2
O -0.6 0.7 0.3
H 1.3 0.7 -1.6
H 2.0 -1.0 -1.5
H 1.5 0.4 2.2
H 2.7 -0.2 1.0
H 1.9 1.4 0.8
O -3.0 -0.4 0.3
H -3.4 -0.5 -0.5
H -1.6 0.3 0.3
H -3.6 -0.1 1.0

Saddle point (Å), 64.8 kcal/mol above the start
C -0.1 -0.1 -1.9
Cl -0.4 -0.7 -3.3
S 0.2 -0.1 1.2
C 1.8 0.7 1.6
O -0.6 1.2 0.6
H -0.8 0.6 -1.3
H 0.9 -0.2 -1.5
H 1.7 1.4 2.4
H 2.4 -0.2 1.9
H 2.2 1.1 0.7
O -1.8 -1.7 -0.8
H -2.8 -1.8 -0.9
H -1.1 1.7 1.3
H -1.6 -2.2 0.0

Product (Å), 21.0 kcal/mol from the start
C 0.1 -0.1 -2.4
Cl -1.6 -0.3 -2.0
S -0.7 -0.3 1.2
C 0.4 0.1 2.6
O -1.0 1.2 0.7
H 0.3 1.0 -2.2
H 0.3 -0.3 -3.4
H -0.3 0.5 3.4
H 0.8 -0.8 3.0
H 1.1 0.8 2.3
O 1.0 -0.8 -1.5
H 1.0 -1.7 -1.8
H -1.7 1.2 0.1
H 0.3 -0.7 0.3

Bond lengths, start to saddle to product (Å; atoms in order): C1–S3 1.80, 3.09, 3.66; O11–H14 0.96, 0.96, 1.94; C1–O11 4.40, 2.61, 1.40; S3–H14 4.12, 3.05, 1.36


CN1OCCC(=O)O1 → C=NOCCC(=O)O

Start (Å)
C 1.9 -1.0 -0.8
N 0.7 -0.3 -0.7
O 0.9 0.6 0.5
C -0.2 1.5 0.4
C -1.5 0.7 0.6
C -1.4 -0.8 0.1
O -2.4 -1.5 0.2
O -0.3 -1.3 -0.2
H 2.2 -1.5 0.1
H 1.8 -1.8 -1.6
H 2.7 -0.3 -1.1
H -0.2 2.0 -0.5
H -0.0 2.2 1.3
H -2.3 1.2 0.1
H -1.8 0.6 1.7

Saddle point (Å), 36.9 kcal/mol above the start
C 1.7 -1.3 -0.2
N 1.2 -0.1 -0.7
O 0.9 0.7 0.3
C -0.2 1.6 0.0
C -1.4 0.8 0.4
C -1.1 -0.6 -0.1
O -0.9 -1.5 0.7
O -0.9 -0.7 -1.3
H 0.6 -1.8 0.2
H 2.1 -1.9 -1.0
H 2.2 -1.2 0.7
H -0.2 1.8 -1.0
H -0.0 2.5 0.6
H -2.3 1.2 -0.1
H -1.6 0.8 1.5

Product (Å), -30.1 kcal/mol from the start
C 2.6 -0.6 -0.0
N 1.4 -0.2 -0.2
O 1.2 1.1 0.3
C -0.2 1.4 -0.1
C -1.2 0.5 0.5
C -1.4 -0.7 -0.4
O -1.5 -1.8 0.3
O -1.6 -0.7 -1.5
H -1.6 -2.5 -0.3
H 2.9 -1.5 -0.4
H 3.3 0.1 0.5
H -0.3 1.5 -1.1
H -0.3 2.4 0.4
H -2.2 1.0 0.6
H -0.9 0.2 1.5

Changing bonds at start, saddle and product (Å; atoms numbered as listed): C1–H9 1.09, 1.18, 4.70; N2–O8 1.47, 2.31, 3.34; O7–H9 4.59, 1.64, 0.97